Calculated relative energies of isomers, kcal/mol (gas phase, no zero-point energy; best shapes found)

isomer,energy
C=CN1C[C@@H](Cl)S[Si@H]1C,0.0
C=CN1CC(Cl)SC[SiH2]1,27.9 ± 0.6
C=C[NH+]1C[C-](Cl)SC[SiH2]1,93.5 ± 0.6

---

isomer,energy
C=C(C=O)SC,0.0
CS[C]/C=C\O,37.4 ± 0.4
CSC1=CC1O,37.6 ± 0.4

---

isomer,energy
OCCOP1CN1,0.0
NCPOCC=O,5.3 ± 0.5
NCP1OCC1O,8.6 ± 0.5
N/C=P\C(O)CO,10.1 ± 0.5
N/C=P/C(O)CO,11.9 ± 0.5
NC[P-]OCC=[OH+],50.1 ± 2.1

---

isomer,energy
C=C1CNC(=O)C1,0.0
C=C=CNC(C)=O,27.3 ± 0.5
C#CCNC(C)=O,30.5 ± 0.5
C=C1CN1C(C)=O,41.9 ± 0.5
C#CC/N=C(\C)O,43.3 ± 0.5
CC(=O)/C=C1/CN1,44.8 ± 0.5
C#CCOC(C)=N,47.1 ± 0.5
C=C=COC(C)=N,47.5 ± 0.5
C#CCNC(=C)O,56.9 ± 0.5
CC1(O)C=C=CN1,74.4 ± 0.5